Ring closure (ring of 4), calculated (gas phase, no zero-point energy; closed-shell steps only)

reaction energy in kcal/mol
C=C=C(C)/C=C(\C)CC>>C=C1C(C)=CC1(C)CC  -6.5 ± 0.4
N=C=C/C(Cl)=C(\N)F>>N=C1C=C(Cl)C1(N)F  -4.3 ± 0.6
C=C(C)C(COC)=C(C)C>>COCC1=C(C)CC1(C)C  2.9 ± 0.4
C=C(F)C(=C/C)/N=C/C>>C=C(F)C1=N[C@@H](C)[C@H]1C  6.4 ± 0.6
C=C/N=C1\SOCC1NN=C>>C=NN[C@@H]1COS[C@@]12CC=N2  14.1 ± 0.8
C=CC1=NCSCS1>>C1=C2SCSCN2C1  22.8 ± 0.6